Computed reactions, easiest found (electronic energies, gas phase; reactants and products apart; ±0.7 kcal/mol)

reaction, barrier, reaction energy (kcal/mol)
CCCNC(C)(F)COC>>CCC/N=C(\C)COC.F  38.3  15.3
CCCNC(C)(F)COC>>CCC/N=C(/C)COC.F  38.9  16.9
CCCNC(C)(F)COC>>CCCN/C(C)=C/OC.F  76.4  18.4
CCCNC(C)(F)COC>>C=C(COC)NCCC.F  79.2  16.8
CCCNC(C)(F)COC>>C=NC(C)(F)COC.CC  105.8  20.9
CCCNC(C)(F)COC>>C.CCC/N=C(\F)COC  105.8  16.9
COC(=O)C(CO)CC(C)=O>>COC(=O)[C@@H]1CO[C@@](C)(O)C1  37.7  -4.5
COC(=O)C(CO)CC(C)=O>>CO[C@@]1(O)OC(C)=C[C@@H]1CO  49.2  17.2
COC(=O)C(CO)CC(C)=O>>CO[C@@]1(O)OC[C@H]1CC(C)=O  55.7  23.4
COC(=O)C(CO)CC(C)=O>>C=C=O.COC(=O)C(C)CO  92.8  27.1
COC(=O)C(CO)CC(C)=O>>C=O.COC(=O)CCC(C)=O  94.1  18.9
COC(=O)C(CO)CC(C)=O>>COC(=O)C(O)CCC(C)=O  104.6  -2.1
C=CO/N=C/O.C[Si]1(C)CC1>>C=CON1C(O)CC[Si]1(C)C  33.7  -55.6